Calculated relative energies of isomers, kcal/mol (electronic energies, gas phase; best shapes found; ±0.5 kcal/mol)

isomer,energy
CC(F)C(=O)CCN,0
C/C(F)=C(\O)CCN,7
C[C@H](F)[C@@]1(O)CCN1,13

isomer,energy
BNC(C)(O)C=O,0
CC(=O)C(=O)[BH2-][NH3+],6
CC(=O)C1(O)[BH2-][NH2+]1,15
C[C@](N)(O)[C@H]1BO1,16
CC1(O)[NH2+][BH2-]C1=O,18

isomer,energy
C=C/C(Cl)=C/F,0
FC1CC=C1Cl,6
FC1C/C1=C/Cl,22
F[C@H]1[C@@H]2C[C@]12Cl,29
FC(Cl)C1=CC1,34
FCC1C=C1Cl,35

isomer,energy
C/C=C1/COCC1=S,0
CC#C/C(S)=C\OC,30
CC#CC(=S)COC,31
CC=C=C1SC1OC,38